Computed reactions, easiest found (electronic energies, gas phase; products apart; ±0.6 kcal/mol)

Reactant: C/C=C(\C#CO)C(N)F
Product: C=CC(=C=CO)C(N)F
Barrier: 44.0 kcal/mol
Reaction energy: -3.7 kcal/mol

Reactant: C/C=C(\C#CO)C(N)F
Product: C/C=C(\C#CO)C=N.F
Barrier: 46.9 kcal/mol
Reaction energy: 12.0 kcal/mol

Reactant: C/C=C(\C#CO)C(N)F
Product: C/C=C(\C=C=O)C(N)F
Barrier: 58.9 kcal/mol
Reaction energy: -30.7 kcal/mol

Reactant: C/C=C(\C#CO)C(N)F
Product: CC=C=C=CO.N=CF
Barrier: 59.2 kcal/mol
Reaction energy: 21.2 kcal/mol